Isomers, calculated energies in kcal/mol (gas phase, no zero-point energy; best shapes found; ±0.6 kcal/mol)

C[C@H]1N=C(O)[C@@H](O)S1 < C/C=N/C(S)C(=O)O < C/C=N/C(O)(O)C=S < C/C=N/[C@]1(O)O[C@H]1S
0.0, 1.8, 20.8, 33.5

---

C=C=C1CC(=O)SB(O)C1C < C=C/C(=C\C)CC(=O)SB=O < C=C1[C@H]2C(=O)SB(O)[C@@H](C)[C@@H]12 < C=C=C1C=C(O)SB(O)C1C
0.0, 5.0, 5.3, 13.9

---

CC1=C(SN)CC(N)C1 < C=C1SN[C@H](N)C[C@@H]1C < C=C(SN)C(C)CC=N < C=C(SN)C(C)/C=C/N < C[C@H]1[C@@H](C=N)[C@@]1(C)SN < C=C1C(C)CC(N)S1=N < C[C@H]1[C@H]2[C@H](N)C[C@]21SN
0.0, 2.9, 14.8, 17.6, 20.0, 29.2, 29.6

---

O=C=NCCCl < CC(Cl)OC#N < N=C1OCC1Cl < N#COCCCl
0.0, 24.2, 26.4, 27.3

---

CCC#CC(=O)N=C=O < CC=C=C=C(O)N=C=O < O=C1CCC#CC(O)=N1 < CCC(=C=C=O)OC#N
0.0, 22.0, 23.3, 30.0

---

CS[C@@]1(O)C[C@H](N)[C@H](C)[C@@H]1C < CC[C@H](C)C(=O)[C@@H](CN)SC < CC[C@H](C)[C@](O)(/C=C/N)SC
0.0, 4.8, 14.1